Easiest reactions found, calculated (gas phase, electronic energies; ±0.8 kcal/mol)

reaction, reaction energy, barrier (kcal/mol)
N[C@H]1[C@@H]2CO[C@@](S)(/C=C/O)[C@H]12>>N[C@H]1[C@H](CO)[C@@H]1C(=S)/C=C/O  2.1  41.0
N[C@H]1[C@@H]2CO[C@@](S)(/C=C/O)[C@H]12>>N=C[C@@H]1CO[C@@](S)(/C=C/O)C1  -9.2  83.5